Isomers, calculated energies in kcal/mol (gas phase, no zero-point energy; best shapes found; from a machine-learned potential, ±0.5 kcal/mol)

C/C=C(\S)N=N < CC1NNC1=S < C/C=C(/S)N=N < CC1NN=C1S < CC1=[NH+][N-]C1S
0.0, 0.4, 2.1, 8.1, 37.4

---

C=CC(=O)CNC < CC1C(=O)CN1C < CC1C(O)=CN1C < C[C@@H]1[C@@H]2O[C@@H]2N1C < CC1C2(O)[CH-][N+]12C < C[C-]1C2(O)C[N+]12C
0.0, 3.8, 21.3, 31.7, 75.3, 78.5